Lowest calculated barriers found (gas phase, no zero-point energy; products apart; closed-shell steps only)

O=C(/C=C\Cc1ccccc1)CS
* SCC1=C[C@H]2C[C@@]3(C=CC=C[C@@H]23)O1, Ea = 74.4 ± 0.9 kcal/mol   ΔE = +46.9 ± 0.9 kcal/mol
* SCC1=CCCc2ccccc2O1, Ea = 76.7 ± 1.0 kcal/mol   ΔE = -1.3 ± 0.9 kcal/mol

C=CC(=O)CC1CO1
* C=CC(=O)/C=C\CO, Ea = 55.5 ± 0.3 kcal/mol   ΔE = -11.7 ± 0.3 kcal/mol
* C=CC(=O)/C=C/CO, Ea = 57.8 ± 0.3 kcal/mol   ΔE = -11.5 ± 0.3 kcal/mol
* C=CC(=O)CC(C)=O, Ea = 60.5 ± 2.0 kcal/mol   ΔE = -29.1 ± 0.3 kcal/mol
* C=CC(=O)CCC=O, Ea = 62.0 ± 2.0 kcal/mol   ΔE = -23.7 ± 0.3 kcal/mol
* C=C/C(O)=C\C1CO1, Ea = 65.4 ± 0.3 kcal/mol   ΔE = +8.5 ± 0.3 kcal/mol
* C/C=C1/C[C@H]2O[C@H]2O1, Ea = 73.5 ± 2.0 kcal/mol   ΔE = -5.5 ± 0.3 kcal/mol
* OC1=CC[O+]2[CH-]C2C1, Ea = 85.0 ± 0.4 kcal/mol   ΔE = +67.3 ± 0.3 kcal/mol

O=C(/C=C/Cl)CC(F)F
* F.O=C(/C=C/F)/C=C/Cl, Ea = 63.4 ± 0.6 kcal/mol   ΔE = +20.0 ± 0.6 kcal/mol
* OC(=C\C(F)F)/C=C/Cl, Ea = 65.3 ± 0.6 kcal/mol   ΔE = +7.4 ± 0.6 kcal/mol
* OC(=C=CCl)CC(F)F, Ea = 69.5 ± 0.6 kcal/mol   ΔE = +24.9 ± 0.6 kcal/mol
* C#CC(=O)CC(F)F.Cl, Ea = 82.2 ± 0.6 kcal/mol   ΔE = +34.2 ± 0.6 kcal/mol

C=CC(=O)CC(=O)O
* C=CC(=C)O.O=C=O, Ea = 25.6 ± 0.3 kcal/mol   ΔE = +2.2 ± 0.3 kcal/mol
* C=C(O)OCC=C=O, Ea = 48.2 ± 0.4 kcal/mol   ΔE = +37.9 ± 0.3 kcal/mol
* C=C/C(O)=C/C(=O)O, Ea = 59.6 ± 0.3 kcal/mol   ΔE = -4.9 ± 0.3 kcal/mol
* CC1OC(=O)CC1=O, Ea = 61.5 ± 0.3 kcal/mol   ΔE = -7.9 ± 0.3 kcal/mol
* O=C1CCOC(=O)C1, Ea = 68.9 ± 0.3 kcal/mol   ΔE = -5.2 ± 0.3 kcal/mol
* C=C=C(O)CC(=O)O, Ea = 73.9 ± 0.3 kcal/mol   ΔE = +25.6 ± 0.3 kcal/mol

CN(C)/C=C/C(=O)C[SiH3]
* C[N+](C)=C/C=C(/O)C[SiH2-], Ea = 48.6 ± 0.6 kcal/mol   ΔE = +44.2 ± 0.6 kcal/mol
* CN(C)/C=C/C(O)=C/[SiH3], Ea = 56.4 ± 0.6 kcal/mol   ΔE = +10.7 ± 0.6 kcal/mol
* CN(C)C=C=C(O)C[SiH3], Ea = 66.0 ± 0.7 kcal/mol   ΔE = +32.0 ± 0.6 kcal/mol
* CN1CC1/C=C(\O)C[SiH3], Ea = 69.9 ± 0.6 kcal/mol   ΔE = +26.4 ± 0.6 kcal/mol
* C=[SiH2].CN(C)CC=C=O, Ea = 78.3 ± 0.7 kcal/mol   ΔE = +60.9 ± 0.6 kcal/mol
* C=[SiH2].CN(C)/C=C/C=O, Ea = 82.1 ± 0.6 kcal/mol   ΔE = +48.4 ± 0.6 kcal/mol

O=C(O)CC(=O)/C=C/c1cccs1
* C=C(O)/C=C/c1cccs1.O=C=O, Ea = 25.4 ± 1.0 kcal/mol   ΔE = +3.2 ± 0.9 kcal/mol
* O=C1CC(=O)C(Cc2cccs2)O1, Ea = 69.2 ± 0.9 kcal/mol   ΔE = -2.5 ± 0.9 kcal/mol